Lowest calculated barriers found (electronic energies, gas phase; reactants and products apart; from a machine-learned potential, ±0.6 kcal/mol)

reaction, barrier, reaction energy (kcal/mol)
FC[C@]1(Br)[C@H]2C[C@H]21>>FCC1=CCC1Br  33.4  -17.5
FC[C@]1(Br)[C@H]2C[C@H]21>>C=C/C=C(/Br)CF  42.5  -23.3
FC[C@]1(Br)[C@H]2C[C@H]21>>C=C(Br)[C@H]1C[C@H]1F  76.3  -13.3
C=CN1CO1.Nc1cnccn1>>N=C1N=CC=NC1CCN1CO1  44.2  2.5
C=CN1CO1.Nc1cnccn1>>NC1=NC(/C=C/N2CO2)C=NC1  49.3  1.0
F[C@H]1S[C@H]1Cl.N=C/C(O)=C\S>>N/C=C(/O)[C@@H](S)[C@@]1(Cl)S[C@@H]1F  45.1  -14.2
F[C@H]1S[C@H]1Cl.N=C/C(O)=C\S>>N/C=C(/O)[C@H](S)[C@@]1(Cl)S[C@@H]1F  48.3  -13.7
[SiH3]NC12CCN(C1)S2>>[SiH3]/[NH+]=C1/CCN([S-])C1  27.7  17.1
[SiH3]NC12CCN(C1)S2>>[SiH3]/[NH+]=C1\CCN([S-])C1  27.7  16.2
[SiH3]NC12CCN(C1)S2>>CN1CC/C(=N\[SiH3])S1  88.5  -13.5
CC1=C(CBr)CN2SC2(C)C1>>CC1=C(CBr)C[N+]([S-])=C(C)C1  25.0  -7.0
CC1=C(CBr)CN2SC2(C)C1>>Br.C=C1CN2SC2(C)CC1=C  38.5  23.0
CC1=C(CBr)CN2SC2(C)C1>>CC1=CC(C)=C(CBr)CN1S  47.3  -5.1
CC1=C(CBr)CN2SC2(C)C1>>C=C(C)C(=C)CBr.CC1=NS1  56.3  41.5
CC1=C(CBr)CN2SC2(C)C1>>C=C1CC(C)=C(CBr)CNS1  77.2  2.7
CC#C/N=C\OCOC>>COCC(C)=C=NC=O  44.4  -19.8
CC#C/N=C\OCOC>>C=O.CC#C/N=C\OC  59.7  14.6
CC#C/N=C\OCOC>>C=NC#CC.COC=O  71.2  -1.3
CC#C/N=C\OCOC>>COCO.[C-]#[N+]C#CC  75.2  23.2